Calculated barriers for different R in [R]C(C)([OH2+])C(C)(C)O (loss of methane) (electronic energies, gas phase; products in contact; closed-shell steps only; lowest routes found; machine-learned potential, ±0.5 kcal/mol)

R = tert-butyl: CC(C)(C)C(C)([OH2+])C(C)(C)O → C.CC(C)(C)C(=[OH+])C(C)(C)O

| R | barrier (kcal/mol) | reaction energy (kcal/mol) |
|---|---|---|
| ethyl | 56 | 3 |
| 4-fluorophenyl | 56 | -4 |
| tert-butyl | 56 | 0 |
| hydroxymethyl | 62 | 15 |
| vinyl | 56 | 0 |